[R]CC#N with methoxide (substitution at carbon): computed barriers for 8 substituents R (gas phase, electronic energies; relative to the pair in contact; products in contact; lowest routes found)

R = phenyl: C[O-].N#CCc1ccccc1 → COCc1ccccc1.[C-]#N

barrier, reaction energy (kcal/mol)
cyanomethyl: 34.7 ± 0.6, -6.5 ± 0.6
phenyl: 37.1 ± 0.8, -2.2 ± 0.8
4-methoxyphenyl: 38.4 ± 0.9, -2.5 ± 0.9
methyl: 33.8 ± 0.4, -5.2 ± 0.4
4-aminophenyl: 37.3 ± 0.8, -5.0 ± 0.8
amino: 35.3 ± 0.5, -12.9 ± 0.4
H: 34.0 ± 0.4, -0.5 ± 0.4
ethyl: 34.9 ± 0.5, -3.5 ± 0.5